Computed reactions, easiest found (gas phase, no zero-point energy; reactants and products apart; closed-shell steps only; machine-learned potential)

reaction, reaction energy, barrier (kJ/mol)
C[C@@H](C[C@H](C)F)OCF>>C/C=C/C(C)F.OCF  +90 ± 3  278 ± 3
C[C@@H](C[C@H](C)F)OCF>>C/C=C\C(C)F.OCF  +97 ± 3  293 ± 3
C[C@@H](C[C@H](C)F)OCF>>CCCC(C)F.O=CF  -2 ± 3  379 ± 9
C=C=C(CCCl)CC(C)SC>>C=C[C@]1(C[C@@H](C)SC)C[C@@H]1Cl  -8 ± 3  237 ± 9
C=C=C(CCCl)CC(C)SC>>C=CC(=C)CCCl.C=CSC  +43 ± 3  244 ± 3
CS(=O)/C=C\CCl.c1cc[nH]c1>>CS(=O)CC(CCl)n1cccc1  -98 ± 4  232 ± 4
CS(=O)/C=C\CCl.c1cc[nH]c1>>C[C@H]1C=CN[C@H]1[C@@H](C=S=O)CCl  -59 ± 4  267 ± 9
NCON(O)CO>>NCO.O=NCO  -18 ± 2  171 ± 2
NCON(O)CO>>C=N.OCN(O)O  +91 ± 2  216 ± 2
NCON(O)CO>>NCO/N=C/O.O  -120 ± 2  249 ± 9